Easiest reactions found, calculated (gas phase, no zero-point energy; ±2 kcal/mol)

# CC1=N[C@H]2O[C@@]12N=S

| product | barrier (kcal/mol) | reaction energy (kcal/mol) |
|---|---|---|
| C/C(C#[N+][S-])=N/C=O | 6.0 | -60.4 |
| Cc1ncoc1N=S | 10.9 | -69.7 |
| CC#[N+]C1O/C1=N/[S-] | 28.2 | 15.7 |
| C=C=NC1O/C1=N/S | 29.1 | -18.8 |